Calculated reaction energies (gas phase, electronic energies; from a machine-learned potential, ±0.03 eV)

reaction, reaction energy (eV)
CC(C)([SiH3])C1=NCCC1>>CC(C)=C1CCCN1[SiH3]  -0.25
CC(C)([SiH3])C1=NCCC1>>C=C(/N=C\C)C(C)(C)[SiH3]  0.86
CC(C)([SiH3])C1=NCCC1>>C=CC(N=C)C(C)(C)[SiH3]  1.22